Partners for N#CCc1ccc(N)cc1: lowest calculated barriers found (gas phase, no zero-point energy; relative to separate molecules; closed-shell steps only; machine-learned potential, ±0.9 kcal/mol)

barrier and reaction energy in kcal/mol
ozone → N#CC[C@]12C=CC(N)=C[C@H]1OOO2   9.2   -25.9
vinyl alcohol → N=C(CC=O)Cc1ccc(N)cc1   25.7   -15.9
phosphaethene → CPC1C=C(CC#N)C=CC1=N   28.7   -4.6
cyclopentadiene → N#CCc1ccc(N)cc1C1C=CCC1   48.3   -20.9
phosphine → N=C(P)Cc1ccc(N)cc1   53.8   -6.0
methanethiol → CSN[C]Cc1ccc(N)cc1   61.6   42.7